Loss of formaldehyde: 13 computed examples (gas phase, no zero-point energy; products apart; closed-shell steps only; from a machine-learned potential)

(barrier, reaction energy; kJ/mol)
- C/C=C/N(C)C=O → C=O.CC=C=NC: 422 ± 2, +213 ± 2
- C/C=C(/CN)CCCO → C/C=C(\CC)CN.C=O: 387 ± 3, +76 ± 3
- C=C(C)C(C=N)COCO → C=C(C)C(C=N)CO.C=O: 201 ± 3, +66 ± 3
- CSCOC(C)C → C=O.CSC(C)C: 301 ± 2, +58 ± 2
- CO/C=C(/C)Br → C=C(C)Br.C=O: 331 ± 9, +43 ± 2
- CC(N)C/C=N/CO → C=O.CC(N)CC=N: 201 ± 2, +77 ± 2
- C=C/C(=C/C)OCCl → C=O.CC=C=CCCl: 242 ± 2, +113 ± 2
- C=C(C=C=O)N(C)OC → C/N=C(/C)C=C=O.C=O: 135 ± 3, -113 ± 3
- C/N=C(\Cl)C(CN)OC → C=O.CN/C(Cl)=C/CN: 233 ± 3, +83 ± 3
- CC=C=C=C(CO)C(=O)Cl → C/C=C\C#CC(=O)Cl.C=O: 195 ± 3, +71 ± 3
- C=C(C)C(C#N)(NC)OC → C=O.CNC(C#N)=C(C)C: 190 ± 3, +24 ± 3
- NOC(Br)SCO → C=O.NOC(S)Br: 215 ± 2, +89 ± 2
- O=C=C1CC1(Cl)CO → C=O.O=CC1=C(Cl)C1: 299 ± 3, +161 ± 2